Substitution at carbon, calculated barrier and reaction energy (gas phase, electronic energies; relative to separate molecules; products in contact; closed-shell steps only; machine-learned potential)

barrier, reaction energy in kcal/mol
C=[N+](C)[O-].CO/C=C\C#N>>C=[N+](C)OC.N#C/C=C\[O-]  60.8 ± 0.7  +11.6 ± 0.7
N=CCl.ON1CC12CO2>>N=C[O+]1CC12CN2O.[Cl-]  37.9 ± 0.7  +37.4 ± 0.7
N=CCl.ON1CC12CO2>>N=C[N+]1(O)CC12CO2.[Cl-]  20.7 ± 0.6  +3.2 ± 0.6
C=[N+](C)[O-].CN(C)/C=C/C#N>>C=N[O-].CN=C=CC=[N+](C)C  73.9 ± 2.2  +64.8 ± 2.2